Isomers by computed energy, kcal/mol (gas phase, no zero-point energy; best shapes found; ±0.5 kcal/mol)

c1cc2c(o1)COCC2  0.0
C=C1OC=CC1CC=O  13.0
C=COCc1ccco1  16.3
C=CO/C=C1\C=CCO1  31.6
C=C=CC(=O)COC=C  43.5

CS(=O)C(C=O)CO  0.0
CS(=O)/C=C/OCO  12.5
[CH2-][S+](O)/C=C/OCO  41.0
C[S+](O)/[C-]=C/OCO  48.3

CC1(N)CSC1=O  0.0
C=C(C)C(=S)ON  50.1
CC1=C(ON)SC1  64.8

N#CCO/C=C\CN  0.0
C=C=NC(C=O)CN  6.4
N#CCO/C=[C-]\C[NH3+]  62.9